Easiest reactions found, calculated (gas phase, electronic energies; reactants and products apart; closed-shell steps only; machine-learned potential)

# O=CSN=C=S

| product | reaction energy (kcal/mol) | barrier (kcal/mol) | kind |
|---|---|---|---|
| N#CS.O=C=S | -17.8 ± 0.4 | 43.4 ± 0.4 |  |
| O=C(S)N=C=S | -16.8 ± 0.4 | 45.7 ± 0.4 |  |
| N#CSOC=S | 21.5 ± 0.4 | 49.5 ± 0.5 | [3,3] sigmatropic shift |
| N#CSSC=O | -5.3 ± 0.4 | 60.4 ± 2.0 | [1,3] shift of a group |
| S=C=NOC=S | 46.5 ± 0.4 | 64.1 ± 2.0 | [1,3] shift of a group |

---

# C=C1SC(C)(Cl)CC1=N

| product | reaction energy (kcal/mol) | barrier (kcal/mol) | kind |
|---|---|---|---|
| C=C1SC(C)=CC1=N.Cl | 9.6 ± 0.6 | 38.3 ± 0.7 | loss of hydrogen chloride |
| CC1(Cl)CC2=C(CN2)S1 | 34.5 ± 0.6 | 61.9 ± 0.6 | ring closure (ring of 4) |
| C=C(Cl)CC(=N)C(C)=S | 16.5 ± 0.6 | 67.0 ± 0.6 |  |
| C=C(Cl)SC(=C)C(=C)N | 26.8 ± 0.6 | 76.8 ± 0.6 |  |
| C=C(C#N)SC(C)(C)Cl | 6.6 ± 0.6 | 98.3 ± 0.6 |  |

---

# CCN(O)C1=CC[Si@H](C)[C@H]1C

| product | reaction energy (kcal/mol) | barrier (kcal/mol) | kind |
|---|---|---|---|
| CCN1O[C@@]12CC[Si@H](C)[C@H]2C | 5.1 ± 0.8 | 68.9 ± 0.8 |  |
| CCN=C=CC[Si@H](C)[C@@H](C)O | -7.2 ± 0.8 | 96.1 ± 2.1 |  |

---

# CC1C=C1P.O=c1nnoo[pH]o1

| product | reaction energy (kcal/mol) | barrier (kcal/mol) | kind |
|---|---|---|---|
| C[C@H]1[C@@H]2N3N=C(OPOO3)O[C@]12P | -8.1 ± 0.9 | 25.8 ± 1.0 | [4+2] cycloaddition |

---

# OC1C=CC=N1.S/C=C1\NP1

| product | reaction energy (kcal/mol) | barrier (kcal/mol) | kind |
|---|---|---|---|
| O[C@H]1[C@@H]2C=CN1[C@@H](S)[C@@]21NP1 | -23.9 ± 0.8 | 15.0 ± 0.8 | [4+2] cycloaddition |
| O[C@H]1C[C@@H]([C@]2(C=S)NP2)C=N1 | -37.0 ± 0.8 | 16.1 ± 0.8 | addition |
| O[C@H]1C[C@@H]([C@@]2(C=S)NP2)C=N1 | -38.2 ± 0.8 | 20.1 ± 0.8 | addition |

---

# CCC(N)(N)C(C)ON

| product | reaction energy (kcal/mol) | barrier (kcal/mol) | kind |
|---|---|---|---|
| CCC(=N)C(C)ON.N | 12.6 ± 0.6 | 56.6 ± 0.6 | loss of ammonia |
| C=CC(N)(N)CC.NO | 20.4 ± 0.6 | 69.3 ± 0.6 |  |
| C/C=C(/N)C(C)ON.N | 15.7 ± 0.6 | 75.5 ± 0.6 | loss of ammonia |
| CC.CC(ON)C(=N)N | 7.9 ± 0.6 | 94.8 ± 0.6 | loss of ethane |

---

# C[C@]1(CN)ON2CO[C@@H]1C2

| product | reaction energy (kcal/mol) | barrier (kcal/mol) | kind |
|---|---|---|---|
| C=C(CN)C1CN(O)CO1 | 8.1 ± 0.7 | 61.5 ± 0.7 |  |

---

# C=C(C)O[C@]1(Cl)CC[C@@H](C)O1

| product | reaction energy (kcal/mol) | barrier (kcal/mol) | kind |
|---|---|---|---|
| CC(C)=O.CC1CC=C(Cl)O1 | 10.4 ± 0.8 | 50.2 ± 0.8 | loss of acetone |
| C[C@@H]1CC[C@@]2(C[C@](C)(Cl)O2)O1 | -7.2 ± 0.8 | 56.9 ± 0.8 |  |
| C=CCCC(O)(Cl)OC(=C)C | 12.1 ± 0.8 | 65.1 ± 0.8 |  |
| C=C=C.C[C@@H]1CC[C@](O)(Cl)O1 | 28.6 ± 0.8 | 79.2 ± 0.8 |  |
| C#CC.C[C@@H]1CC[C@](O)(Cl)O1 | 27.2 ± 0.8 | 80.7 ± 0.8 |  |
| C=C(C)O/C(Cl)=C/CC(C)O | 17.7 ± 0.8 | 86.7 ± 0.8 |  |